Calculated barriers for different R in [R]CC(=O)OCC(C)C (electronic energies, gas phase; closed-shell steps only; lowest routes found; from a machine-learned potential)

R = methylsulfinyl: CC(C)COC(=O)CS(C)=O → CC(C)CO.CS(=O)C=C=O

barrier, kJ/mol
CC(C)COC(=O)CC(=O)OO → CC(C)CO.O=C=CC(=O)OO: 291 ± 2
CC#CCC(=O)OCC(C)C → CC#CC=C=O.CC(C)CO: 304 ± 2
CC(C)COC(=O)CC(N)=O → CC(C)CO.NC(=O)C=C=O: 306 ± 3
CC(C)COC(=O)CS → CC(C)CO.O=C=CS: 311 ± 3
CC(C)COC(=O)CS(C)=O → CC(C)CO.CS(=O)C=C=O: 312 ± 3
CC(=O)OCC(C)C → C=C=O.CC(C)CO: 321 ± 1